Isomers by computed energy, kcal/mol (gas phase, no zero-point energy; best shapes found; machine-learned potential, ±0.6 kcal/mol)

| isomer | energy |
|---|---|
| COC(=N)C(Cl)=C(Br)Br | 0 |
| COC1=NC(Br)(Br)C1Cl | 4 |
| COC1=C(Cl)C(Br)(Br)N1 | 18 |
| COC1(Br)NC(Br)=C1Cl | 19 |